Calculated reaction energies (electronic energies, gas phase; reactants and products apart; closed-shell steps only)

CCC(C)CP(C)C
- C/C=C/C.CP(C)C: energy change +85 ± 2 kJ/mol

---

CC(O)COC(N)=S
- C[C@@H]1CO[C@@](N)(S)O1: energy change +37 ± 2 kJ/mol
- CC(O)COC(=N)S: energy change +59 ± 2 kJ/mol  ([1,3] hydrogen shift)
- CC(O)CO.N=C=S: energy change +82 ± 2 kJ/mol
- CC1COC(=S)O1.N: energy change +52 ± 2 kJ/mol  (loss of ammonia)
- C=CCOC(N)=S.O: energy change +71 ± 2 kJ/mol  (loss of water)
- C/C=C/OC(N)=S.O: energy change +62 ± 2 kJ/mol  (loss of water)
- C.NC(=S)OCC=O: energy change +68 ± 2 kJ/mol  (loss of methane)

---

C/N=N\C#CCl.C=C(F)/N=C/F
- C/N=[N+]1\[C-]=C(Cl)C(F)(/N=C/F)C1: energy change -114 ± 4 kJ/mol  ([3+2] cycloaddition)

---

O/N=C1\OCC1F
- [O-][N+]#CC(F)CO: energy change +19 ± 2 kJ/mol

---

B1CCO1.CC(C)=NNO
- CC(C)=[N+]=[N-].OB1CCO1.[H][H]: energy change -186 ± 3 kJ/mol  (loss of hydrogen)
- CC(C)N(NO)B1CCO1: energy change -199 ± 3 kJ/mol  (addition)
- CCOBONN=C(C)C: energy change -226 ± 3 kJ/mol

---

C/C(Cl)=N/OCCCO
- C=CCO.CC(Cl)N=O: energy change +158 ± 3 kJ/mol
- C=C(Cl)NOCCCO: energy change +71 ± 3 kJ/mol  ([1,3] hydrogen shift)
- C=CCO/N=C(/C)Cl.O: energy change +62 ± 3 kJ/mol  (loss of water)
- C=O.CCO/N=C(/C)Cl: energy change +82 ± 3 kJ/mol  (loss of formaldehyde)
- C/C(Cl)=N/OCC(C)O: energy change -2 ± 3 kJ/mol

---

CC/C=C(\C)C#CCN
- C#C/C(C)=C/CC.C=N: energy change +103 ± 3 kJ/mol
- CC/C=C(C)/C=C1\CN1: energy change +29 ± 3 kJ/mol
- C#CCN.C=C=CCC: energy change +174 ± 3 kJ/mol

---

CCC(Br)(CN=S)C(C)C
- Br.CC/C(=C/N=S)C(C)C: energy change +49 ± 9 kJ/mol  (loss of hydrogen bromide)
- Br.CC/C(=C\N=S)C(C)C: energy change +46 ± 9 kJ/mol  (loss of hydrogen bromide)
- CCC(Br)(/C=N/S)C(C)C: energy change -78 ± 9 kJ/mol  ([1,3] hydrogen shift)
- Br.CCC(CN=S)=C(C)C: energy change +80 ± 9 kJ/mol  (loss of hydrogen bromide)
- CC[C@@H](C(C)C)[C@@H](Br)N=S: energy change +15 ± 9 kJ/mol
- CCCC(Br)(N=S)C(C)C: energy change -10 ± 9 kJ/mol